Addition: 15 computed examples (gas phase, no zero-point energy; relative to separate molecules; closed-shell steps only; machine-learned potential)

(reaction energy, barrier; kJ/mol)
- N=CCCF.c1ccncc1 → N=CC[C@@H](F)[C@@H]1C=CCC=N1: 32 ± 3, 317 ± 4
- C1=CCC=C1.CC(=N)C(F)(F)F → C=C(NC1C=CCC1)C(F)(F)F: -51 ± 4, 153 ± 4
- CCC(C)=N.CNC → CCC(C)(N)N(C)C: -53 ± 2, 173 ± 2
- C1=CCC=C1.COC(C)=N → CC(=N)OCC1C=CCC1: -86 ± 3, 229 ± 3
- C[Si](C)(C)CC=N.NO → C[Si](C)(C)CC(N)ON: -75 ± 3, 130 ± 3
- C=CC(=C)C.N=CCC(N)=O → C=C(C)CCN/C=C\C(N)=O: -90 ± 3, 161 ± 3
- CC(=O)OCC=N.[SiH4] → CC(O[SiH3])OCC=N: -101 ± 2, 170 ± 3
- C=CCC=N.CN → CNC(C)CC=N: -92 ± 2, 209 ± 2
- CC(=N)C(N)=O.c1c[nH]cn1 → CC(=N)C(=N)OC1CN=CN1: 68 ± 3, 211 ± 3
- N=CCCl.c1cc[nH]c1 → ClCCNC1C=CN=C1: 25 ± 3, 262 ± 3
- CC(=N)C1CC1.P → CC(NP)C1CC1: -74 ± 2, 243 ± 2
- C#CCNF.C=NC1OCP1 → FNC/C=C/C/N=C1/OCP1: -213 ± 3, 113 ± 3
- C=COC.CC(=N)C(F)F → COCC/N=C(/C)C(F)F: -55 ± 3, 238 ± 3
- C=CN(C)C.N#CCCC=N → CC(/N=C/CCC#N)N(C)C: -76 ± 3, 178 ± 3
- C=P.N=CCO → CPOCC=N: -132 ± 2, 131 ± 2